Calculated reaction energies (gas phase, electronic energies; relative to separate molecules; closed-shell steps only; ±0.03 eV)

Reactions of C=C=CNO.O[C@]12C[C@H]1[C@H]2Cl

| product | reaction energy (eV) |
|---|---|
| ON/C=C/CO[C@]12C[C@H]1[C@H]2Cl | -1.46 |

---

Reactions of CCN1SC1=O.O=CCP

| product | reaction energy (eV) |
|---|---|
| CC/N=C1\OC(CP)OS1 | -0.90 |